Lowest calculated barriers found (gas phase, no zero-point energy; reactants and products apart; closed-shell steps only)

**C/C=C\C/C(N)=C/C**

| product | barrier (kJ/mol) | reaction energy (kJ/mol) | kind |
|---|---|---|---|
| C=C[C@H]1C[C@@]1(N)CC | 196 ± 3 | 49 ± 2 |  |
| C[C@H]1[C@H](C)[C@@]2(N)C[C@@H]12 | 321 ± 9 | 65 ± 2 |  |


**C=C1SC12CO2.CC(=O)C1N=N1**

| product | barrier (kJ/mol) | reaction energy (kJ/mol) | kind |
|---|---|---|---|
| CC(=O)C1=NN1[C@]1(C)S[C@]12CO2 | 164 ± 4 | -48 ± 4 | addition |
| CC(=O)C1=NN1C[C@H]1S[C@]12CO2 | 167 ± 4 | -34 ± 4 | addition |
| CC(=O)C1=NN1[C@]1(C)S[C@@]12CO2 | 173 ± 4 | -37 ± 4 | addition |
| C=C(OC[C@H]1S[C@@]12CO2)C1N=N1 | 184 ± 4 | -30 ± 4 | addition |
| CC(=O)C1N2COC3=C(CN12)S3 | 253 ± 4 | 5 ± 4 |  |


**CO[C@H]1OC(C)(C)[C@@]1(N)F**

| product | barrier (kJ/mol) | reaction energy (kJ/mol) | kind |
|---|---|---|---|
| COC1OC(C)(C)C1=N.F | 210 ± 3 | 67 ± 3 | loss of hydrogen fluoride |


**CC(C#CO)CC=N**

| product | barrier (kJ/mol) | reaction energy (kJ/mol) | kind |
|---|---|---|---|
| C=C=N.CC=C=CO | 259 ± 2 | 89 ± 2 |  |
| CC(C#CO)/C=C/N | 286 ± 2 | 10 ± 2 | [1,3] hydrogen shift |


**C[C@H]1N[C@H](C)[C@](O)(F)[C@H](O)O1**

| product | barrier (kJ/mol) | reaction energy (kJ/mol) | kind |
|---|---|---|---|
| C[C@@H](N[C@H](C)O)[C@](O)(F)C=O | 193 ± 3 | 36 ± 3 |  |


**C[C@@]1(F)[C@@H](N)OCN[C@]1(C)N**

| product | barrier (kJ/mol) | reaction energy (kJ/mol) | kind |
|---|---|---|---|
| C=N[C@](C)(N)[C@](C)(F)[C@@H](N)O | 252 ± 3 | 58 ± 3 |  |
| C[C@@](F)(C=N)[C@@](C)(N)NCO | 263 ± 3 | 63 ± 3 |  |
| CC1=C(N)OCNC1(C)N.F | 274 ± 3 | 47 ± 3 | loss of hydrogen fluoride |
| C=C1NCO[C@H](N)[C@@]1(C)F.N | 308 ± 3 | 93 ± 3 | loss of ammonia |
| C.C[C@]1(F)C(N)=NCO[C@@H]1N | 410 ± 3 | 30 ± 3 | loss of methane |
| C[C@H](F)[C@@](C)(N)NCOC=N | 426 ± 3 | 41 ± 3 |  |